Loss of hydrogen chloride: 12 computed examples (gas phase, no zero-point energy; products apart; closed-shell steps only; machine-learned potential, ±0.6 kcal/mol)

(barrier, reaction energy; kcal/mol)
- C=C=C1CC=CC1(C)Cl → C#CC1=C(C)C=CC1.Cl: 37.2, +11.1
- CC(=O)[C@H]([SiH3])O[C@@H](N)Cl → CC(=O)C([SiH3])OC=N.Cl: 24.4, +11.1
- FC1(F)CC1Cl → Cl.FC1(F)C=C1: 79.5, +29.9
- CC[C@](Cl)(Br)[C@@H](C)SC → C/C=C(\Br)C(C)SC.Cl: 50.0, +14.5
- CC(C)=CC(C)(C)Cl → C=C(C)C=C(C)C.Cl: 41.3, +17.0
- C=C(Cl)C(O)(O)SC → C#CC(O)(O)SC.Cl: 74.9, +35.2
- C[Si](C)(Cl)CCN → C[Si](C)=CCN.Cl: 79.5, +79.6
- COC(C)(Cl)C[SiH3] → C=C(C[SiH3])OC.Cl: 31.7, +18.1
- C=C(Cl)CC(=S)C(=C)C → C=C=CC(=S)C(=C)C.Cl: 69.0, +28.3
- N#CO[C@]1(F)C[C@@H](Cl)O1 → Cl.N#COC1(F)C=CO1: 65.0, +32.9
- ONCCCCl → C=CCNO.Cl: 62.4, +20.4
- CSN(C)C(C)(S)Cl → C=C(S)N(C)SC.Cl: 24.0, +16.5